Loss of ammonia, calculated (electronic energies, gas phase; products apart; machine-learned potential, ±0.8 kcal/mol)

reaction energy, barrier in kcal/mol
CC(=O)CCC(N)(O)c1ccc(F)cc1>>CC(=O)CCC(=O)c1ccc(F)cc1.N  4  35
N#CCCC(N)(O)c1ccco1>>N.N#CCCC(=O)c1ccco1  6  39
NC(O)(C[SiH3])c1ccccc1>>N.O=C(C[SiH3])c1ccccc1  4  39
N#CCCC(N)O>>N.N#CCCC=O  11  39
CC(N)(O)CC(=O)O>>CC(=O)CC(=O)O.N  11  41
COCC(N)(O)c1ccc(N)cc1>>COCC(=O)c1ccc(N)cc1.N  9  42